Loss of ethylene, calculated barrier and reaction energy (gas phase, no zero-point energy; relative to the pair in contact; products in contact; closed-shell steps only; machine-learned potential, ±0.7 kcal/mol)

barrier, reaction energy in kcal/mol
CC(=O)CCN=C=S.C[S-] → C=C.CSC(C)=O.N#C[S-]: 38.5, -12.5
CCCN=C=S.C[O-] → C=C.C=N[C-]=S.CO: 43.4, 21.9
C=C[O-].CCCN=C=S → C=C.C=C[O-].CN=C=S: 58.9, 24.2
O=C(O)CCN=C=S.[Br-] → C=C.N#C[S-].O=C(O)Br: 73.1, 36.4